Isomers, calculated energies in kcal/mol (gas phase, no zero-point energy; best shapes found; machine-learned potential, ±0.6 kcal/mol)

CC(=C=O)C(=S)C#N < CSC(=C=C=O)C#N < N=C1CSC1=C=C=O < [C-]#[N+]C(=C=C=O)SC < C/N=C1\SC1=C=C=O < COC#CC(=S)C#N < [O-]C#CC1=C=[NH+]CS1
0.0, 22.2, 27.2, 41.9, 47.7, 48.8, 50.6